Computed activation energies (gas phase, electronic energies; relative to separate molecules; ±0.8 kcal/mol)

ON1C[C:4]1=[C:5]=S.SC(=[O:1])[NH:2][OH:3] → ON1C[CH:4]1[C:5](=S)[O:3]/[N:2]=C(/S)[OH:1] (two become one): broken N2–H6, O3–H7; formed O1–H7, O3–C5, H6–C4; Ea = 20.3 kcal/mol

O=C(S)N[OH:1].ON1CC1=[C:2]=[S:3] → O=C(S)N[O:1]/[C:2](=C1/CN1O)[SH:3] (addition): broken O1–H4; formed O1–C2, H4–S3; Ea = 24.2 kcal/mol

ON1C[C:3]1=[C:4]=S.ONC(=[O:1])[SH:2] → ONC([O:1][C:3]1([CH:4]=S)CN1O)=[S:2] (addition): broken S2–H5; formed O1–C3, H5–C4; Ea = 34.6 kcal/mol